Calculated reaction path (electronic energies, gas phase; ±3 kJ/mol)

C[C@]1(Cl)NCO[C@@](N)(SN)O1 → CC1=NCOC(N)(SN)O1.Cl (loss of hydrogen chloride)

21
reactant, positions in Å
C -0.2 1.6 -2.5
C 0.3 0.8 -1.3
Cl 1.8 1.7 -0.7
N 0.7 -0.5 -1.7
C 1.0 -1.4 -0.5
O -0.2 -1.4 0.3
C -0.6 -0.1 0.7
N -1.9 -0.2 1.3
S 0.5 0.5 2.0
N -0.0 -0.4 3.3
O -0.7 0.8 -0.4
H -1.0 1.1 -2.9
H 0.6 1.6 -3.2
H -0.4 2.6 -2.2
H 1.5 -0.5 -2.3
H 1.8 -1.0 0.1
H 1.2 -2.4 -0.8
H -1.9 -0.7 2.2
H -2.5 -0.8 0.6
H 0.7 -1.0 3.7
H -0.3 0.2 4.1

21
transition state, 42 kJ/mol above the reactant
C -0.2 1.7 -2.4
C -0.1 0.6 -1.4
Cl 2.6 1.5 -0.8
N 0.7 -0.5 -1.7
C 0.9 -1.4 -0.6
O -0.3 -1.5 0.1
C -0.7 -0.3 0.7
N -2.0 -0.5 1.3
S 0.5 0.5 1.8
N -0.1 -0.2 3.3
O -0.9 0.6 -0.4
H -1.1 1.5 -3.0
H 0.7 1.7 -3.1
H -0.2 2.6 -1.9
H 1.6 -0.2 -2.1
H 1.7 -1.0 0.0
H 1.2 -2.4 -1.0
H -1.9 -0.6 2.3
H -2.5 -1.3 0.9
H 0.6 -0.8 3.7
H -0.3 0.6 3.9

21
product, -22 kJ/mol relative to the reactant
C -0.1 1.8 -2.2
C 0.0 0.7 -1.2
Cl 3.3 0.1 -3.2
N 1.0 -0.1 -1.2
C 1.0 -1.2 -0.2
O -0.3 -1.4 0.3
C -1.0 -0.2 0.7
N -2.3 -0.5 1.1
S -0.1 0.7 2.0
N -0.3 -0.3 3.3
O -1.0 0.7 -0.4
H -1.0 1.7 -2.8
H 0.8 1.7 -2.9
H -0.1 2.7 -1.7
H 2.4 -0.0 -2.3
H 1.7 -0.9 0.6
H 1.3 -2.1 -0.7
H -2.2 -0.8 2.1
H -2.6 -1.3 0.5
H 0.5 -0.8 3.6
H -0.8 0.2 4.1

Bond lengths, start to saddle to product (Å; atoms in order): C2–Cl3 1.90, 2.91, 3.88; N4–H15 1.01, 1.02, 1.75; Cl3–H15 2.83, 2.39, 1.32


NCCC1=CN1 → C=C1CN1.C=N

14
reactant, positions in Å
N -0.1 0.9 1.6
C 1.0 0.6 0.7
C 0.6 0.6 -0.8
C -0.5 -0.5 -0.9
C -1.6 -1.0 -1.1
N -0.8 -1.7 -0.2
H 0.2 1.1 2.5
H -0.7 0.1 1.6
H 1.8 1.4 0.8
H 1.5 -0.3 0.9
H 1.4 0.3 -1.4
H 0.2 1.5 -1.1
H -2.6 -1.0 -1.5
H -0.3 -2.5 -0.7

14
transition state, 175 kJ/mol above the reactant
N 0.3 -1.7 0.4
C -1.0 -1.1 0.4
C -1.1 0.9 0.2
C 0.3 1.1 -0.2
C 1.5 0.6 0.1
N 1.0 0.6 -1.4
H 0.5 -1.9 -0.6
H 1.1 -0.7 0.5
H -1.4 -1.1 1.4
H -1.7 -1.3 -0.4
H -1.3 1.2 1.2
H -1.8 1.0 -0.6
H 2.4 1.0 0.4
H 1.3 1.4 -1.9

14
product, -35 kJ/mol relative to the reactant
N 0.2 -2.4 0.3
C -1.0 -2.2 0.4
C -1.0 1.8 0.1
C 0.1 1.2 -0.2
C 1.5 0.7 0.2
N 0.8 0.3 -1.1
H 0.6 -1.9 -0.5
H 1.6 -0.1 0.8
H -1.6 -2.7 1.1
H -1.6 -1.5 -0.2
H -1.1 2.4 1.0
H -1.8 1.9 -0.6
H 2.3 1.5 0.1
H 1.1 0.9 -1.9

Bond lengths, start to saddle to product (Å; atoms in order): N1–H8 1.01, 1.23, 2.81; C2–C3 1.53, 2.05, 4.03; C5–H8 3.10, 1.43, 1.08


C=CC(NC(C)=O)S(C)=O → C/C=C\NC(C)=O.C=S=O

21
reactant, positions in Å
C -0.9 -0.5 2.3
C -0.4 0.6 1.8
C -0.3 0.9 0.3
S 1.4 1.6 -0.0
C 2.4 0.2 0.5
O 1.6 2.7 1.0
N -0.5 -0.2 -0.5
C -1.2 -0.1 -1.7
C -1.3 -1.4 -2.5
O -1.6 0.9 -2.1
H -1.0 -0.6 3.4
H -1.4 -1.3 1.7
H -0.0 1.4 2.4
H -0.9 1.7 -0.0
H 2.2 -0.0 1.6
H 3.4 0.5 0.4
H 2.2 -0.7 -0.1
H -0.2 -1.2 -0.2
H -2.3 -1.4 -3.0
H -0.6 -1.4 -3.3
H -1.2 -2.3 -1.9

21
transition state, 150 kJ/mol above the reactant
C 0.1 -0.5 2.2
C -0.5 0.7 1.7
C -0.8 0.9 0.4
S 1.6 1.5 -0.0
C 2.2 0.0 0.6
O 2.0 2.6 0.9
N -1.0 -0.2 -0.5
C -1.3 -0.0 -1.8
C -1.4 -1.3 -2.6
O -1.6 1.1 -2.2
H 0.4 -0.5 3.3
H -0.2 -1.4 1.8
H -0.4 1.6 2.3
H -1.2 1.8 0.0
H 1.3 -0.3 1.5
H 3.1 0.1 1.2
H 2.3 -0.8 -0.2
H -0.8 -1.1 -0.2
H -2.4 -1.3 -3.2
H -0.6 -1.3 -3.4
H -1.3 -2.2 -2.0

21
product, 27 kJ/mol relative to the reactant
C -0.3 0.7 2.8
C -0.7 1.5 1.6
C -1.0 1.1 0.4
S 2.2 1.1 -0.4
C 2.2 0.3 -1.8
O 2.6 0.3 0.7
N -0.9 -0.3 -0.0
C -1.0 -0.7 -1.3
C -0.9 -2.1 -1.6
O -1.2 0.1 -2.2
H -0.9 0.8 3.6
H -0.2 -0.4 2.6
H -0.9 2.6 1.8
H -1.3 1.7 -0.4
H 0.8 1.0 3.1
H 2.5 -0.7 -1.9
H 1.9 0.9 -2.7
H -0.6 -1.0 0.7
H -1.8 -2.5 -1.9
H -0.2 -2.3 -2.4
H -0.6 -2.7 -0.7

Changing bonds at start, saddle and product (Å; atoms numbered as listed): C3–S4 1.86, 2.59, 3.26; C5–H15 1.09, 1.36, 5.15; C1–H15 3.22, 1.39, 1.09